Isomers, calculated energies in kcal/mol (electronic energies, gas phase; best shapes found; from a machine-learned potential, ±0.6 kcal/mol)

isomer,energy
O=C(O)C(=O)OCS,0.0
O=C1OCSC1(O)O,5.7
O=C(O)C1(O)OCS1,17.2